Computed activation energies (gas phase, electronic energies; closed-shell steps only)

**ClCCCC1CC1**
- C=CCC1CC1.Cl: barrier 60.4 ± 0.5 kcal/mol  (loss of hydrogen chloride)
- C=CCCCCCl: barrier 72.2 ± 2.1 kcal/mol
- C=C(C)CCCCl: barrier 74.8 ± 2.1 kcal/mol
- ClC1CCCCC1: barrier 78.6 ± 0.5 kcal/mol
- CC[C@@H]1CC[C@H]1Cl: barrier 107.0 ± 2.1 kcal/mol

* * *

**COCCC(Cl)S(C)(=O)=O**
- C=S(=O)(O)C(Cl)CCOC: barrier 63.9 ± 0.7 kcal/mol  ([1,3] hydrogen shift)
- COC/C=C/S(C)(=O)=O.Cl: barrier 64.9 ± 0.7 kcal/mol  (loss of hydrogen chloride)
- COCCC(Cl)=S(C)(=O)O: barrier 67.3 ± 0.7 kcal/mol  ([1,3] hydrogen shift)
- COC1CC(Cl)S1(C)(=O)O: barrier 83.6 ± 0.7 kcal/mol
- C=COC.CS(=O)(O)=CCl: barrier 93.6 ± 0.7 kcal/mol
- COS1(C)(=O)OCCC1Cl: barrier 101.3 ± 0.7 kcal/mol